Easiest reactions found, calculated (gas phase, electronic energies; relative to separate molecules; products in contact; from a machine-learned potential)

reaction, reaction energy, barrier (kJ/mol)
C/C=C(/[SiH3])S.NNCCC=S -> CC(SCCCNN)C([SiH3])=S | -87 ± 3 | 58 ± 3
C/C=C(/[SiH3])S.NNCCC=S -> C=C[C@@]([SiH3])(S)[C@@H](S)CCNN | -77 ± 3 | 94 ± 3
C/C=C(/[SiH3])S.NNCCC=S -> CC(SCCCNN)C(=[SiH2])S | -12 ± 3 | 100 ± 3
C/C=C(/[SiH3])S.NNCCC=S -> CCC([SiH3])=[SH+].N[N-]CCC=S | 152 ± 9 | 184 ± 9
C/C(C#N)=C\O.S=CC1CCS1 -> C[C@@](C#N)(C=O)[C@H](S)[C@H]1CCS1 | -108 ± 4 | 67 ± 4
C/C(C#N)=C\O.S=CC1CCS1 -> CC1=C=N[C@@H]([C@H]2CCS2)S[C@@H]1O | 65 ± 4 | 99 ± 4
C/C(C#N)=C\O.S=CC1CCS1 -> C=C(C#N)[C@@H](O)SC[C@H]1CCS1 | -76 ± 4 | 103 ± 4
C/C(C#N)=C\O.S=CC1CCS1 -> C[C@@H](C#N)[C@@H](O)S/C=C1\CCS1 | -84 ± 4 | 116 ± 4
BC1C=NC1.C1=C2COC2N1 -> B[C@@H]1C=N[C@H]1[C@]12CN[C@H]1OC2 | -254 ± 3 | 41 ± 3
BC1C=NC1.C1=C2COC2N1 -> B[C@@H]1C=N[C@H]1[C@@H]1N[C@H]2OC[C@@H]12 | -249 ± 3 | 68 ± 3
BC1C=NC1.C1=C2COC2N1 -> [BH2-]1[C@@H]2CN([C@]34C=[NH+][C@H]3OC4)[C@H]12 | -16 ± 9 | 83 ± 3